Lowest calculated barriers found (gas phase, electronic energies; closed-shell steps only)

Reactant: CN(C)[C@H]1[C@@H]2CCC[C@@H]21
Product: CN(C)CC1C=CCC1
Barrier: 281 ± 3 kJ/mol
Reaction energy: -16 ± 3 kJ/mol

Reactant: CN(C)[C@H]1[C@@H]2CCC[C@@H]21
Product: C[NH+](C)[C@@H]1[C-]2CCC[C@H]21
Barrier: 291 ± 3 kJ/mol
Reaction energy: 280 ± 3 kJ/mol

Reactant: CN(C)[C@H]1[C@@H]2CCC[C@@H]21
Product: CN(C)C=C1CCCC1
Barrier: 297 ± 9 kJ/mol
Reaction energy: -19 ± 3 kJ/mol

Reactant: CS[C@H]1[C@@H]2CCC[C@@H]21
Product: CSC=C1CCCC1
Barrier: 295 ± 9 kJ/mol
Reaction energy: -28 ± 2 kJ/mol